Computed reactions and their energies (electronic energies, gas phase; products in contact; ±0.5 kcal/mol)

From O=C([O-])CCc1ccc(Cl)cc1
* O=C(O)C[CH-]c1ccc(Cl)cc1, reaction energy +22.6 kcal/mol  ([1,4] hydrogen shift)
* [O-]/C(O)=C\Cc1ccc(Cl)cc1, reaction energy +21.6 kcal/mol  ([1,3] hydrogen shift)
* C#C/C=C\C1=COC(=O)CC1.[Cl-], reaction energy +48.4 kcal/mol  (loss of chloride)
* Clc1cc[c-]cc1.O=C1CCO1, reaction energy +75.2 kcal/mol

* * *

From COCCC(Oc1ccccc1)C(=O)[O-]
* COCC/C(Oc1ccccc1)=C(/[O-])O, reaction energy +26.2 kcal/mol  ([1,3] hydrogen shift)

* * *

From CC(C#N)C(=O)[O-]
* C/C(C#N)=C(\[O-])O, reaction energy +8.1 kcal/mol  ([1,3] hydrogen shift)
* CC=C=O.N#C[O-], reaction energy +30.2 kcal/mol
* C=CC#N.O=[C-]O, reaction energy +60.6 kcal/mol
* CO/C([O-])=C\C#N, reaction energy +20.4 kcal/mol  ([1,3] shift of a group)

* * *

From CC(CCl)C(=O)[O-]
* C=CC.O=C=O.[Cl-], reaction energy -8.0 kcal/mol
* C=C(C)C(=O)[O-].Cl, reaction energy +13.6 kcal/mol  (loss of hydrogen chloride)
* CC1COC1=O.[Cl-], reaction energy +0.6 kcal/mol  (loss of chloride)
* C=C(C)C(=O)O.[Cl-], reaction energy -13.9 kcal/mol  (loss of chloride)